Ring opening, calculated (gas phase, no zero-point energy)

barrier, reaction energy in kJ/mol
O=C=C=C1C=C2CC(Cl)N12 | O=C=C=C=CC1=NC(Cl)C1 | 22 ± 3 | -128 ± 3
CP(O)CC(=S)C#CN1NN1 | CP(O)CC([S-])=C=C=N[NH+]=N | 83 ± 9 | -151 ± 3
O=CC(=O)CC1=NC=CCO1 | C=C/C=N\C(=O)CC(=O)C=O | 126 ± 3 | +6 ± 3
OC1CN=C1F | C=N/C(F)=C/O | 129 ± 2 | -21 ± 2
C[C@H](F)[C@]1(N)NO1 | CC(F)/C(N)=[NH+]/[O-] | 151 ± 2 | -34 ± 2
CP/C=C1\C=CC1 | C=CC=C=CPC | 164 ± 2 | +5 ± 2